Calculated reactions (gas phase, no zero-point energy; relative to separate molecules; from a machine-learned potential)

reactant: C1=[C:1]=[CH:2]CNN1.CO[NH:3]C1=[CH:4]C1
product: CO/[N:3]=C1\C[C@@H:4]1[C@H:2]1CNNC=[CH:1]1
bonds: broken N3–H5; formed C1–H5, C2–C4
barrier: 5.6 ± 0.8 kcal/mol
reaction energy: -88.4 ± 0.8 kcal/mol

reactant: CC1(O)CO[BH:1]1.OC1=C[O:2][NH:3]1
product: CC1(O)CO[BH-:1]1/[NH+:3]=C(/O)C=[O:2]
bonds: broken O2–N3; formed B1–N3
barrier: 14.0 ± 2.1 kcal/mol
reaction energy: -82.3 ± 0.8 kcal/mol